Easiest reactions found, calculated (gas phase, no zero-point energy; closed-shell steps only; machine-learned potential, ±3 kJ/mol)

reaction, reaction energy, barrier (kJ/mol)
CC1=C(C[BH2-]Cl)C(=[NH2+])C(=O)C1>>C/C(C=C=O)=C(/C=[NH2+])C[BH2-]Cl,104,350
CC1=C(C[BH2-]Cl)C(=[NH2+])C(=O)C1>>CC1=C(C[BH2-]Cl)C(=[NH2+])C(O)=C1,76,354